Calculated start, saddle point and product (electronic energies, gas phase; from a machine-learned potential, ±0.5 kcal/mol)

CC1=NOCC1C → CC1=C(C)[N-][OH+]C1 (hydrogen shift)

Reactant (Å):
C -1.68 -0.02 -1.27
C -0.95 0.33 -0.03
N -1.57 0.68 1.03
O -0.64 1.00 2.04
C 0.64 0.52 1.62
C 0.55 0.39 0.11
C 1.29 -0.80 -0.47
H -2.75 0.09 -1.11
H -1.47 -1.05 -1.56
H -1.37 0.62 -2.09
H 1.39 1.22 1.98
H 0.81 -0.47 2.07
H 0.90 1.31 -0.39
H 0.93 -1.72 -0.02
H 1.15 -0.87 -1.55
H 2.36 -0.72 -0.28

Transition state (Å), 72.2 kcal/mol above it:
C -1.28 -0.45 -1.58
C -0.84 0.17 -0.29
N -1.73 0.83 0.42
O -0.83 1.43 1.47
C 0.14 0.34 1.72
C 0.47 0.19 0.27
C 1.62 -0.61 -0.27
H -1.11 -1.52 -1.56
H -0.69 -0.04 -2.40
H -2.33 -0.24 -1.76
H 0.91 0.75 2.36
H -0.42 -0.46 2.20
H -0.00 1.71 0.67
H 2.57 -0.25 0.11
H 1.54 -1.68 -0.02
H 1.66 -0.54 -1.36

Product (Å), at 59.9 kcal/mol:
C -1.15 -0.26 -1.77
C -0.76 0.19 -0.39
N -1.73 0.93 0.20
O -0.92 1.34 1.56
C 0.22 0.40 1.67
C 0.39 -0.08 0.27
C 1.52 -0.96 -0.14
H -1.07 -1.34 -1.86
H -0.49 0.20 -2.51
H -2.17 0.04 -1.99
H 1.05 0.95 2.11
H -0.13 -0.35 2.38
H -0.56 2.18 1.25
H 2.49 -0.48 -0.02
H 1.55 -1.90 0.42
H 1.43 -1.22 -1.20

Bond lengths, start to saddle to product (Å; atoms in order): C6–H13 1.09, 1.65, 2.64; O4–H13 2.89, 1.18, 0.97